Calculated reactions (gas phase, electronic energies; relative to separate molecules)

**B.CS(=O)(=O)C1=CC(=O)OC1=O**
→ BOC(=O)/C=C(\C=O)S(C)(=O)=O: Ea = 9.5 ± 0.8 kcal/mol
→ BOC(=O)C(C=C=O)S(C)(=O)=O: Ea = 13.1 ± 0.9 kcal/mol

* * *

**C=COC.O=C1C=C(CCl)C(=O)O1**
→ CO[C@H](C)[C@H]1C(=O)OC(=O)/C1=C/Cl: Ea = 30.4 ± 0.9 kcal/mol
→ COCCC1C(=O)OC(=O)/C1=C/Cl: Ea = 32.9 ± 0.9 kcal/mol
→ COC(C)C1=C(CCl)C(=O)OC1=O: Ea = 54.4 ± 2.2 kcal/mol
→ CO[C@H]1C[C@@H]2C(=O)OC(=C2CCl)O1: Ea = 54.9 ± 0.9 kcal/mol
→ CO[C@H]1COC2=C[C@]1(CCl)C(=O)O2: Ea = 67.8 ± 0.9 kcal/mol
→ CO[C@H]1COC2=C(CCl)[C@H]1C(=O)O2: Ea = 68.9 ± 0.9 kcal/mol
→ CO/C=C/C1(CCl)C=C(O)OC1=O: Ea = 83.3 ± 0.9 kcal/mol

* * *

**CCC(CS)SBN**
→ CCC1CSB(N)S1.[H][H]: Ea = 40.9 ± 0.6 kcal/mol
→ CC/C=C/S.NBS: Ea = 67.8 ± 0.6 kcal/mol
→ C=C(CC)SBN.S: Ea = 74.1 ± 0.6 kcal/mol
→ CCCC(S)SBN: Ea = 93.8 ± 0.6 kcal/mol